Loss of hydrogen fluoride, calculated (gas phase, electronic energies; products apart; closed-shell steps only)

reaction energy, barrier in kcal/mol
CC(=O)NC(C)(F)NN | CC(=O)/N=C(\C)NN.F | 12.0 ± 0.6 | 30.3 ± 0.6
OC#COC1(F)CCC=N1 | F.OC#COC1=NC=CC1 | 15.7 ± 0.7 | 54.6 ± 0.7
FC1(F)CCON1 | F.FC1=NOCC1 | 11.4 ± 0.5 | 51.0 ± 0.5
C/C=C(\F)C(F)COC | C/C=C(F)/C=C\OC.F | 8.1 ± 0.6 | 67.2 ± 0.6
CP[C@]1(F)[C@H](F)C[C@@H]1N | CP[C@]1(F)C=C[C@@H]1N.F | 20.0 ± 0.6 | 71.0 ± 0.6
CC(=O)NC(C)(F)NN | CC(=O)/N=C(/C)NN.F | 17.7 ± 0.6 | 39.8 ± 0.6
C/C(O)=C/C(C)(N)F | CC(=N)/C=C(/C)O.F | 6.1 ± 0.6 | 44.7 ± 0.6
NN(F)F | F.N=NF | -37.0 ± 0.3 | 27.5 ± 0.3
C[C@@H](O)[C@@](O)(F)OCN=S | CC(O)C(=O)OCN=S.F | 0.9 ± 2.1 | 38.2 ± 2.1
CC=C=C(C)C(C)(O)F | C=C(O)C(C)=C=CC.F | 16.3 ± 0.6 | 50.9 ± 0.6